[R]CC(=O)F with phosphaethene (addition): calculated barriers for 10 substituents R (gas phase, electronic energies; relative to separate molecules; lowest routes found; ±0.6 kcal/mol)

R = 2-hydroxyethyl: C=P.O=C(F)CCCO → OCC/C=C(\F)OCP

barrier, kcal/mol
C=P.O=C(F)CCCO → OCC/C=C(\F)OCP: 41.8
C=P.O=C(F)Cc1ccco1 → F/C(=C\c1ccco1)OCP: 38.3
C=P.O=C(F)CO → O/C=C(\F)OCP: 38.5
C=P.CS(=O)(=O)CC(=O)F → CS(=O)(=O)/C=C(\F)OCP: 42.6
C=P.O=CCC(=O)F → O=C/C=C(\F)OCP: 35.7
C=P.O=C(O)CC(=O)F → O=C(O)/C=C(\F)OCP: 38.3
C=P.CC(C)CC(=O)F → CC(C)/C=C(\F)OCP: 40.5
C=P.O=C(F)CC(F)(F)F → F/C(=C\C(F)(F)F)OCP: 41.1
C=P.CSCC(=O)F → CS/C=C(\F)OCP: 40.6
C=P.CC(=O)F → C=C(F)OCP: 42.2